Isomers, calculated energies in kcal/mol (gas phase, electronic energies; best shapes found; from a machine-learned potential)

isomer,energy
COC1=CC=CC2(CS2)OC1,0.0
C=C(OC)C1=CC1C(=O)SC,21.2 ± 0.8
COC1=C=CC=C(SC)OC1,30.6 ± 0.8

isomer,energy
O=C(O)CCC(=O)OP(=O)(O)O,0.0
O=C1CCC(O)(OP(=O)(O)O)O1,4.6 ± 0.8
O=C1CC(C(=O)O)P(O)(O)(O)O1,28.0 ± 0.8
O=P(O)(O)OC1(O)CC=C(O)O1,33.1 ± 0.8

isomer,energy
C[Si@@H](Cl)[C@@H]1C=C1N,0.0
N=C=CC[SiH2]CCl,18.7 ± 0.5
N[C]/C=C\[SiH2]CCl,43.5 ± 0.5
NC1=CC1[SiH2]CCl,43.7 ± 0.5
[NH2+]=C1CC1[SiH-]CCl,64.5 ± 2.1
N[C@@]12C[C@@H]1[SiH2][CH-][Cl+]2,82.6 ± 0.5

isomer,energy
COCO/C=C/c1cccs1,0.0
C=C=CC(=S)/C=C/OCOC,41.8 ± 0.8
COCO/C=C/C=C=CC=S,45.5 ± 0.8